Easiest reactions found, calculated (gas phase, no zero-point energy; products apart; closed-shell steps only; machine-learned potential)

reaction, barrier, reaction energy (kJ/mol)
COCC/C(=N/O)c1ccc(F)cc1>>COCC/C(N=O)=C1\C=CC(F)=CC1  217 ± 4  167 ± 9
COCC/C(=N/O)c1ccc(F)cc1>>COC/C=C(\NO)c1ccc(F)cc1  266 ± 4  51 ± 4
COCC/C(=N/O)c1ccc(F)cc1>>C.O=CC/C(=N/O)c1ccc(F)cc1  373 ± 9  0 ± 4
BCNC1=C(C)OC1>>BCNC(=C)C(C)=O  118 ± 2  -150 ± 2
BCNC1=C(C)OC1>>BCNC(=C=C)CO  309 ± 3  5 ± 2
BCNC1=C(C)OC1>>BCN=C=C(C)OC  400 ± 3  14 ± 2
CC1(C)PC1C(N)=O>>CC1(C)[C@@H]2P1[C@]2(N)O  175 ± 2  140 ± 2
CC1(C)PC1C(N)=O>>CC1(C)PC1C(=N)O  189 ± 2  53 ± 2
CC1(C)PC1C(N)=O>>CC(C)(P)C1OC1=N  247 ± 2  174 ± 2
CC1(C)PC1C(N)=O>>CC(C)=P/C=C(/N)O  253 ± 2  69 ± 2
CC1(C)PC1C(N)=O>>CC1(C)P/C1=C(/N)O  271 ± 2  122 ± 2
CC1(C)PC1C(N)=O>>CC1(C)CP1.N=C=O  339 ± 2  73 ± 2
C=C(C)C/C(N)=N/O>>C=C(C)CN=C=N.O  236 ± 2  -21 ± 2
C=C(C)C/C(N)=N/O>>C=C(C)/C=C(\N)NO  264 ± 2  79 ± 2
C=C(C)C/C(N)=N/O>>CC1(C)C/C(=N/O)N1  275 ± 2  42 ± 2
C=C(C)C/C(N)=N/O>>CC1CC(=N)N(O)C1  321 ± 9  -10 ± 2